Hydrogen transfer between molecules, calculated reaction energy and barrier (electronic energies, gas phase; relative to the pair in contact; products in contact; from a machine-learned potential, ±0.5 kcal/mol)

(reaction energy, barrier; kcal/mol)
N=CCCl.[NH4+] → N.[NH2+]=CCCl: +2, 3
CC(=O)CC=N.[C-]#N → C#N.C=C([O-])CC=N: +5, 18
CS(=O)(=O)C=N.[CH2-]C#N → C=S(=O)([O-])C=N.CC#N: -7, 10
CS(=O)(=O)C=N.[CH2-]C#N → CC#N.CS(=O)([O-])=C=N: -2, 10
C=[NH2+].N=CC1CO1 → CN.[NH+]#CC1CO1: +38, 48
C=N.[NH4+] → C=[NH2+].N: 0, 1
CC(=O)C=N.[C-]#N → C#N.CC([O-])=C=N: +28, 29
CC(=O)OC=N.[F-] → C=C([O-])OC=N.F: +1, 3
C[S-].N=CO → CS.N=C[O-]: 0, 1
C=C[O-].N=CCO → C=CO.[NH-]/C=C\O: +17, 21
C=C[O-].N=Cc1ccc(N)cc1 → C=CO.N=C1C=CC(=C[NH-])C=C1: 0, 1
N#Cc1ccc(C=N)cc1.[OH-] → N#CC1=C=C/C(=C/[NH-])C=C1.O: 0, 6
N=COC(F)(F)F.[O-]O → N=[C-]OC(F)(F)F.OO: 0, 3